Computed reactions, easiest found (gas phase, no zero-point energy; products apart; closed-shell steps only)

CCC1(OC)CCN1

| product | reaction energy (kcal/mol) | barrier (kcal/mol) | kind |
|---|---|---|---|
| C=C(CC)OC.C=N | 16.4 ± 0.6 | 62.9 ± 2.1 | retro-[2+2] cycloaddition |
| C/C=C(\CCN)OC | -4.1 ± 0.6 | 65.7 ± 0.6 |  |
| CCC(=O)CCNC | -19.5 ± 0.6 | 69.7 ± 0.6 |  |